Easiest reactions found, calculated (gas phase, electronic energies; products apart; from a machine-learned potential, ±0.7 kcal/mol)

# C=C=C(CN)CC(C)(C)C

| product | barrier (kcal/mol) | reaction energy (kcal/mol) | kind |
|---|---|---|---|
| C=N.CC#CCC(C)(C)C | 48.1 | +18.8 |  |

# CCPC1=C(C)CC1ON

| product | barrier (kcal/mol) | reaction energy (kcal/mol) | kind |
|---|---|---|---|
| C=C(C)/C(=C/ON)PCC | 27.9 | -5.7 | ring opening |
| CCPC1=CCC1C.N=O | 51.6 | +29.6 |  |
| C=C1CC=C1PCC.NO | 76.8 | +21.3 |  |